Computed reactant, transition state and product (electronic energies, gas phase; machine-learned potential, ±0.4 kcal/mol)

CCC[SiH](C)N → CC[CH-][SiH](C)[NH3+] ([1,3] hydrogen shift)

Start (Å)
C -2.482 1.404 0.382
C -0.983 1.180 0.236
C -0.590 -0.294 0.348
Si 1.252 -0.611 0.222
C 1.868 -0.070 -1.450
N 1.727 -2.248 0.450
H -2.831 1.045 1.351
H -3.029 0.860 -0.388
H -2.742 2.458 0.299
H -0.454 1.759 0.997
H -0.653 1.576 -0.729
H -0.942 -0.693 1.305
H -1.106 -0.873 -0.426
H 1.904 0.164 1.303
H 1.605 0.968 -1.653
H 2.951 -0.167 -1.515
H 1.427 -0.681 -2.240
H 1.696 -2.666 1.365
H 1.537 -2.939 -0.257

Saddle point (Å), 68.6 kcal/mol above the start
C -2.494 1.134 1.102
C -1.131 1.422 0.482
C -0.536 0.200 -0.198
Si 1.214 -0.133 -0.298
C 2.142 -0.549 -1.863
N 0.960 -1.808 0.544
H -2.410 0.360 1.866
H -3.188 0.771 0.343
H -2.928 2.026 1.557
H -0.455 1.777 1.266
H -1.243 2.260 -0.215
H -0.113 -1.278 0.552
H -1.100 -0.108 -1.083
H 2.073 0.590 0.667
H 2.341 0.362 -2.425
H 3.093 -1.045 -1.669
H 1.539 -1.198 -2.502
H 1.353 -1.950 1.467
H 1.041 -2.662 0.002

Product (Å), 56.7 kcal/mol from the start
C -2.492 0.937 0.878
C -1.274 1.602 0.235
C -0.464 0.691 -0.655
Si 1.088 0.058 -0.293
C 2.141 -0.689 -1.642
N 1.005 -1.715 0.825
H -2.179 0.118 1.528
H -3.143 0.513 0.113
H -3.076 1.644 1.471
H -0.637 2.007 1.028
H -1.622 2.469 -0.335
H 0.368 -1.528 1.591
H -0.940 0.376 -1.581
H 1.875 0.703 0.785
H 2.734 0.086 -2.125
H 2.825 -1.459 -1.285
H 1.498 -1.130 -2.406
H 1.874 -2.076 1.209
H 0.576 -2.438 0.256

Bond lengths, start to saddle to product (Å; atoms in order): C3–H12 1.10, 1.71, 3.27; N6–H12 3.21, 1.20, 1.01


C=C=C=C(C=C)OC=C → C=CC#CC(=C)CC=O ([3,3] sigmatropic shift)

Start (Å)
C 0.506 -0.880 -2.949
C 0.177 -0.431 -1.747
C -0.134 -0.056 -0.584
C -0.418 0.486 0.596
C -0.593 1.921 0.818
C -0.511 2.851 -0.137
O -0.655 -0.213 1.751
C -0.258 -1.513 1.925
C 0.691 -2.187 1.282
H 0.639 -0.200 -3.777
H 0.649 -1.937 -3.122
H -0.799 2.194 1.844
H -0.645 3.896 0.102
H -0.311 2.584 -1.165
H -0.815 -1.944 2.743
H 1.271 -1.780 0.471
H 0.884 -3.198 1.602

Saddle point (Å), 26.7 kcal/mol above the start
C 1.140 -1.600 1.959
C 0.599 -0.867 0.985
C 0.040 0.340 0.743
C -0.505 0.785 -0.363
C -1.056 2.055 -0.787
C -1.131 3.129 0.005
O -0.733 -0.206 -1.495
C -0.359 -1.447 -1.299
C 0.866 -1.721 -0.721
H 1.311 -1.151 2.927
H 1.440 -2.623 1.806
H -1.417 2.090 -1.806
H -1.554 4.053 -0.361
H -0.775 3.096 1.025
H -1.146 -2.190 -1.372
H 1.117 -2.760 -0.556
H 1.696 -1.065 -0.946

Product (Å), -27.3 kcal/mol from the start
C 0.769 -1.766 1.458
C 0.570 -1.119 0.301
C 0.097 0.228 0.265
C -0.300 1.369 0.171
C -0.768 2.706 0.042
C -0.792 3.583 1.054
O -0.710 -1.726 -2.914
C -0.514 -2.007 -1.758
C 0.794 -1.775 -1.039
H 0.581 -1.285 2.406
H 1.128 -2.784 1.463
H -1.112 3.003 -0.941
H -1.153 4.589 0.900
H -0.451 3.309 2.041
H -1.306 -2.477 -1.147
H 1.260 -2.751 -0.881
H 1.438 -1.175 -1.678

Changing bonds at start, saddle and product (Å; atoms numbered as listed): C4–O7 1.37, 1.52, 4.39; C2–C9 3.54, 1.93, 1.51


N=NC(=S)CON → N#N.NOC[C]S (loss of nitrogen)

Start (Å)
N 1.064 2.288 0.491
N 0.819 1.098 0.265
C -0.348 0.801 -0.609
S -1.256 1.937 -1.303
C -0.598 -0.677 -0.803
O 0.357 -1.516 -0.218
N 0.170 -1.478 1.207
H 0.370 2.900 -0.001
H -0.570 -0.886 -1.872
H -1.599 -0.903 -0.428
H 0.958 -0.926 1.537
H 0.343 -2.438 1.481

Saddle point (Å), 16.0 kcal/mol above the start
N 1.133 2.464 0.643
N 1.206 1.315 0.668
C -0.370 0.689 -0.596
S -1.014 2.053 -1.064
C -0.682 -0.724 -0.888
O 0.248 -1.618 -0.320
N 0.122 -1.517 1.109
H 0.168 2.809 -0.113
H -0.640 -0.901 -1.964
H -1.692 -0.946 -0.530
H 0.923 -0.957 1.392
H 0.305 -2.466 1.415

Product (Å), -9.6 kcal/mol from the start
N 1.662 2.741 1.421
N 2.131 1.941 2.007
C -0.162 0.615 -0.526
S -0.952 1.975 -1.035
C -0.839 -0.631 -0.990
O -0.089 -1.789 -0.687
N -0.045 -1.902 0.746
H -0.157 2.904 -0.476
H -0.957 -0.651 -2.077
H -1.829 -0.702 -0.522
H 0.806 -1.413 1.012
H 0.139 -2.889 0.875

Bond lengths, start to saddle to product (Å; atoms in order): N1–H8 1.05, 1.27, 2.63; N2–C3 1.49, 2.11, 3.67; S4–H8 2.29, 1.70, 1.34